Computed reactions and their energies (electronic energies, gas phase; relative to separate molecules; ±4 kJ/mol)

C[C:2]#[C:1]C1CN1.c1cc[cH:4]c([NH2:3])c1>>C/[C:2](=[CH:1]\[C@@H]1CN1)[C@H:4]1C=CC=CC1=[NH:3]
broken N3-H5; formed C1-H5, C2-C4
reaction energy -31 kJ/mol